Lowest calculated barriers found (gas phase, no zero-point energy; relative to the pair in contact; products in contact; from a machine-learned potential)

Reactions of C=C=CCC=C.CC#[O+]

| product | barrier (kcal/mol) | reaction energy (kcal/mol) | kind |
|---|---|---|---|
| C=C(C(C)=O)[C@H]1C[C@@H]1[CH2+] | 1.7 ± 0.4 | -25.0 ± 0.4 |  |

---

Reactions of C=C=CC1CC1.[NH4+]

| product | barrier (kcal/mol) | reaction energy (kcal/mol) | kind |
|---|---|---|---|
| N.[CH2+]/C=C\C1CC1 | 17.2 ± 0.5 | 0.7 ± 0.5 | hydrogen transfer between molecules |
| C=C([NH3+])CC1CC1 | 34.5 ± 0.5 | -25.1 ± 0.5 | addition |

---

Reactions of C=C=Cc1ccc(F)cc1.C[O-]

| product | barrier (kcal/mol) | reaction energy (kcal/mol) | kind |
|---|---|---|---|
| C=C=[C-]c1ccc(F)cc1.CO | 1.0 ± 0.8 | -4.8 ± 0.8 | hydrogen transfer between molecules |
| C=[C-]C(OC)c1ccc(F)cc1 | 22.6 ± 0.9 | 7.0 ± 0.8 | addition |